Isomers, calculated energies in kcal/mol (gas phase, no zero-point energy; best shapes found; from a machine-learned potential, ±0.5 kcal/mol)

| isomer | energy |
|---|---|
| C1=C[C@@H]2SC[C@@H]2C1 | 0.0 |
| C=CCC(=S)C=C | 15.9 |
| C=CCC1=CCS1 | 19.2 |
| C[C@@H]1C[C@]12C=CS2 | 28.0 |

---

| isomer | energy |
|---|---|
| CSC1=C(C)CCC1 | 0.0 |
| C=C/C(C)=C(\C)SC | 16.9 |
| C=C(SC)C1(C)CC1 | 24.5 |

---

| isomer | energy |
|---|---|
| C=NCC(=O)SC | 0.0 |
| CN1COC(=S)C1 | 0.9 |
| COC1C=NCS1 | 5.6 |
| C=NCC(=S)OC | 13.7 |
| COC1=CNCS1 | 14.2 |
| C=N/C=C(/S)OC | 25.7 |

---

| isomer | energy |
|---|---|
| CC/N=C/C(F)=C/F | 0.0 |
| CC/N=C/C(F)=C\F | 0.6 |
| CCN1C=C(F)C1F | 16.3 |